Isomers, calculated energies in kcal/mol (electronic energies, gas phase; best shapes found; machine-learned potential, ±0.6 kcal/mol)

isomer,energy
Cl[C@H]1SCC2=CSS[C@@H]21,0.0
S=CC1=CS[C@H](Cl)[C@H]1S,7.6
S=CC(C=S)=CSCCl,25.8
S=CC(C=S)=C(S)CCl,26.4
S/C=C1/[C@@H]2S[C@H](Cl)[C@H]1S2,26.9
S=CC(C=S)=CC(S)Cl,31.6
S=CC(Cl)SC=C=CS,51.6

isomer,energy
C=C1CC(C)=C(C)C1=O,0.0
C=C1CC2(C)OC1=C2C,108.4
C=C1C2=C(C)CC1(C)O2,112.2